Calculated reactions, lowest barriers found (gas phase, no zero-point energy; products apart; closed-shell steps only; ±0.03 eV)

**CCC(C)P/C(C)=N\C**
* C=C(NC)PC(C)CC, reaction energy +0.10 eV, barrier 2.79 eV  ([1,3] hydrogen shift)
* C/C=N\C.CCC(C)=P, reaction energy +1.14 eV, barrier 3.36 eV
* C.CCC(C)P=C=NC, reaction energy +0.78 eV, barrier 3.86 eV  (loss of methane)


**C=C(Cl)/C(=C\C)CC**
* C=C/C(CC)=C(\C)Cl, reaction energy -0.14 eV, barrier 1.63 eV  ([1,5] hydrogen shift)
* C=C(Cl)C1(CC)CC1, reaction energy +0.26 eV, barrier 3.09 eV